Computed reactions and their energies (gas phase, no zero-point energy; reactants and products apart; ±0.6 kcal/mol)

Reactant: C#[N+][O-].O=C=CC1CC1
Product: C1=NO/C(=C\C2CC2)O1
Reaction energy: -37.5 kcal/mol

Reactant: C#[N+][O-].O=C=CC1CC1
Product: O/N=C\OC#CC1CC1
Reaction energy: 9.1 kcal/mol

Reactant: C#[N+][O-].O=C=CC1CC1
Product: C#N.O=C1OC1C1CC1
Reaction energy: -47.2 kcal/mol